Isomers by computed energy, kcal/mol (electronic energies, gas phase; best shapes found; from a machine-learned potential, ±0.5 kcal/mol)

c1ccn(-c2ccncc2)c1  0
C1=CC(c2ccncc2)N=C1  13
C=C=C/C=N/c1ccncc1  42
C1=CN=CCC=1n1cccc1  73

CC(C)(O)C(=O)O  0
CC(=O)C(C)(O)O  12
C=C(O)C(C)(O)O  25
C[C@@]1(O)O[C@]1(C)O  30

C=C/C(C)=C/C(C)C  0
C=C/C(C)=C\C(C)C  0
CC1=CCC1C(C)C  9

CC(=S)OCN(N)C(C)P  0
C=C(S)OCN(N)C(C)P  16
C=C(S)OCN([NH3+])[C-](C)P  83